Calculated reactions, lowest barriers found (gas phase, no zero-point energy; reactants and products apart)

# COC1CN=N[B-]12[NH2+]C2(O)Cl

| product | barrier (kJ/mol) | reaction energy (kJ/mol) |
|---|---|---|
| COC1CN=N[B-]12NC2([OH2+])Cl | 184 ± 3 | 143 ± 3 |

# C=NCNOC.CC(Br)=C=CS

| product | barrier (kJ/mol) | reaction energy (kJ/mol) |
|---|---|---|
| C=C(Br)/C(=C\S)CNCNOC | 117 ± 4 | -138 ± 4 |
| CON/C=N\CC(C)(Br)/C=C/S | 148 ± 4 | -180 ± 4 |

# CBC1(C)C=CSNC1

| product | barrier (kJ/mol) | reaction energy (kJ/mol) |
|---|---|---|
| C[BH-]1CN[S+]=CC=C1C | 142 ± 3 | 116 ± 3 |
| CBC(C)(C=N)CC=S | 310 ± 3 | 28 ± 3 |
| CBN1CC(C)C=CS1 | 337 ± 3 | -135 ± 3 |
| CB[C@@]12CNS[C@@H](C1)C2 | 348 ± 9 | 48 ± 3 |

# BrC#CC1CN1.[O-]c1n[s+]oc1F

| product | barrier (kJ/mol) | reaction energy (kJ/mol) |
|---|---|---|
| F[C@]12OSN=C1OC(Br)=C2[C@H]1CN1 | 46 ± 4 | -238 ± 4 |
| OC1=C(F)OSN1[C@H]1N[C@H]1C#CBr | 192 ± 9 | -31 ± 4 |

# C=CC1=C(C)S1.CNCC1CN1

| product | barrier (kJ/mol) | reaction energy (kJ/mol) |
|---|---|---|
| CC1=C(CCN(C)CC2CN2)S1 | 163 ± 4 | -59 ± 4 |

# C=CCC(O)N(CS)C(=C)C

| product | barrier (kJ/mol) | reaction energy (kJ/mol) |
|---|---|---|
| C=CCC(O)[N+](C[S-])=C(C)C | 99 ± 3 | 41 ± 3 |
| C=CCC(O)[NH+](C[S-])C(=C)C | 146 ± 3 | 90 ± 3 |
| C=C(C)N(C=O)CS.C=CC | 179 ± 3 | -7 ± 3 |
| C=CC[C@H]1OC[C@@H](C)N1CS | 333 ± 3 | -20 ± 3 |